Calculated reaction energies (electronic energies, gas phase; reactants and products apart; closed-shell steps only; machine-learned potential)

C/C=C/C1(N)SC=CS1

| product | reaction energy (kJ/mol) | kind |
|---|---|---|
| C/C=C/C(=[NH2+])S/C=C\[S-] | 74 ± 3 | ring opening |
| C/C=[C-]/C1([NH3+])SC=CS1 | 279 ± 3 | [1,3] hydrogen shift |

* * *

CNC(C)(SN)SSC

| product | reaction energy (kJ/mol) | kind |
|---|---|---|
| C=S.CNC(C)(S)SN | 141 ± 3 |  |

* * *

C=C(C)CC=N.F

| product | reaction energy (kJ/mol) | kind |
|---|---|---|
| C=C(C)CC(N)F | -69 ± 2 | addition |
| CC(C)(F)CC=N | -77 ± 2 | addition |
| CC(CF)CC=N | -50 ± 2 | addition |

* * *

CCNC1=NOCC(=O)C1

| product | reaction energy (kJ/mol) | kind |
|---|---|---|
| CCNC1=N[OH+]CC([O-])=C1 | 176 ± 3 | hydrogen shift |
| CCNC1=[NH+]OC=C([O-])C1 | 182 ± 3 | hydrogen shift |
| CCN/C(=C/C(C)=O)N=O | 84 ± 3 |  |
| CCN=C=NOCC(C)=O | 114 ± 3 |  |

* * *

CC(=O)NC(=N)CC(F)F

| product | reaction energy (kJ/mol) | kind |
|---|---|---|
| CC(=N)O.N#CCC(F)F | 92 ± 3 |  |
| C/C(O)=N\C(=N)CC(F)F | 54 ± 3 | [1,3] hydrogen shift |
| CC(=O)N/C(N)=C\C(F)F | 22 ± 3 | [1,3] hydrogen shift |
| CC(=O)NC(=N)/C=C/F.F | 97 ± 3 | loss of hydrogen fluoride |
| C.N=C(CC(F)F)N=C=O | 78 ± 3 | loss of methane |
| CC(=O)N=C=N.CC(F)F | 113 ± 3 |  |

* * *

CC(=N)C1CO1.Nc1ccccc1

| product | reaction energy (kJ/mol) | kind |
|---|---|---|
| CNc1ccccc1.N[C]C1CO1 | 177 ± 4 |  |

* * *

CC(=N)C(C)(C)C.P

| product | reaction energy (kJ/mol) | kind |
|---|---|---|
| CC(NP)C(C)(C)C | -74 ± 2 | addition |
| CC(C)(C)P.CC=N | 10 ± 2 |  |

* * *

CC1COC=C1O

| product | reaction energy (kJ/mol) | kind |
|---|---|---|
| C[C@@H]1C[C@]1(O)C=O | 6 ± 1 | [1,3] shift of a group |
| CC1COCC1=O | -57 ± 1 |  |
| CC1=C(O)[CH-][OH+]C1 | 300 ± 1 | hydrogen shift |
| CCCOC=C=O | 76 ± 1 |  |

* * *

C=CCC(C)P.C=NC1=C(C)C1

| product | reaction energy (kJ/mol) | kind |
|---|---|---|
| C=CC[C@@H](C)P[C@]1(C)C/C1=N/C | -167 ± 4 | addition |

* * *

C=CN(C)C.CP(C)CC=N

| product | reaction energy (kJ/mol) | kind |
|---|---|---|
| CN(C)CCN/C=C/P(C)C | -62 ± 3 | addition |
| C[NH+](C)[CH-]CCP(C)CC=N | 178 ± 3 | addition |
| CN(C)CCC(=N)CP(C)C | -95 ± 3 | addition |

* * *

CN[C@@H]1PS[C@@H]1N

| product | reaction energy (kJ/mol) | kind |
|---|---|---|
| CNC(C=[NH2+])P[S-] | 29 ± 2 | ring opening |
| C/[NH+]=C/C(N)P[S-] | 17 ± 2 |  |
| C/N=C/C(N)SP | 18 ± 2 |  |
| CNC=P.NC=S | 79 ± 2 | retro-[2+2] cycloaddition |

* * *

CC(=N)Cc1cccs1

| product | reaction energy (kJ/mol) | kind |
|---|---|---|
| C/C(N)=C\c1cccs1 | 2 ± 3 | [1,3] hydrogen shift |
| C=C([NH-])CC1C=CC=[S+]1 | 264 ± 9 | [1,4] hydrogen shift |
| CC#N.Cc1cccs1 | 20 ± 3 |  |
| C.N#CCc1cccs1 | 25 ± 3 | loss of methane |
| CC(=N)CC=C=CC=S | 200 ± 3 |  |